Isomers, calculated energies in kcal/mol (electronic energies, gas phase; best shapes found; ±0.6 kcal/mol)

C=C=C(N)CCC(=O)O < CCC(=O)OCC#CN < NC#CCOC1(O)CC1 < N[C]C1COC2(CC2)O1
0.0, 13.0, 51.3, 55.3

---

CCC(=N)NC < CC/C(N)=N\C < C/C=C(/[NH-])[NH2+]C
0.0, 2.3, 52.0

---

C=C(O)C(=N)C(CC)NC < C=C/C(=[NH+]\[O-])C(CC)NC < C=C=C(NO)C(CC)NC < CCC(NC)C1=C(C)N1O
0.0, 38.1, 60.5, 75.8

---

C/N=C(\C)NCC(C)=O < C=NC(=C)NCC(C)O < C=C1NCC(C)ON1C
0.0, 22.2, 47.4